[1,3] shift of a group: 12 computed examples (gas phase, electronic energies; closed-shell steps only)

(reaction energy; kcal/mol)
O/N=C1/CCCO1>>O=C1CCCN1O  -14.4 ± 0.5
CCC[C@H]1CC[C@H](N)C(=O)C1>>C=C1O[C@@H](CCC)CC[C@@H]1N  20.0 ± 0.8
NC(=O)SC1CC1>>NC(=S)OC1CC1  12.9 ± 0.5
O=C1CC=C1CS>>C=C1C(=O)CC1S  0.2 ± 0.5
C=CSN>>NCC=S  -3.5 ± 0.3
CCO/C(S)=C(/C)CNC>>CCC(C)(CNC)C(=O)S  -25.8 ± 0.7
CCB1NCCC(=O)C1C>>C/C=C1/CCNB(CC)O1  -15.3 ± 0.7
NC1(C#CCl)CO1>>NC1=C=C(Cl)OC1  -11.7 ± 0.5
C=CC(BN)C(C)C>>CC(C)/C=C/CBN  -1.9 ± 0.6
CC(=O)[SiH](C)[SiH3]>>C/[SiH]=C(/C)O[SiH3]  9.2 ± 0.4
C=C(OC)C(C)(O)CC>>CCC(=O)C(C)(O)CC  -23.9 ± 0.4
C=N[SiH2]C(=C)OC>>C=N[SiH2]C(=O)CC  -15.6 ± 0.5